Lowest calculated barriers found (electronic energies, gas phase; products apart; closed-shell steps only)

reaction, barrier, reaction energy (kJ/mol)
C#CC(NC)(NO)C(=N)CC>>C#CC([N-]O)([NH2+]C)C(=N)CC  237 ± 3  167 ± 3
C#CC(NC)(NO)C(=N)CC>>C#C/C(=N\O)C(=N)CC.CN  265 ± 9  13 ± 3
C#CC(NC)(NO)C(=N)CC>>C=C1ONC1(NC)C(=N)CC  347 ± 3  -59 ± 3